Calculated relative energies of isomers, kJ/mol (gas phase, no zero-point energy; best shapes found; machine-learned potential, ±2 kJ/mol)

CC12CCCC1=C(Br)CC2  0
CCCC1=C(Br)CC=C1C  29
CCCC1=C(C)CC=C1Br  32
C=CCC1=C(C)CCC1Br  39
C[C@@]12CC=C[C@@]1(Br)CCC2  42
C=C[C@@]1(C)CC[C@H](Br)C1=C  64
C[C@@]12CC[C@@H](Br)[C@@]13CC[C@H]32  94
C[C@@]12CCC[C@@]13[C@H](Br)[C@H]3C2  128

---

CC1=CCC(=O)C1=C=O  0
CC1=C(C=O)C(=O)C=C1  29
C=C1C(=C=O)[C@@]2(O)C[C@@H]12  244

---

CN/C=C(/C)C(C)=O  0
C/N=C/C(C)=C(/C)O  21
C/N=C/C(C)C(C)=O  27
CO/C(C)=C(/C)C=N  98

---

C=C/C(C)=C(/F)CN  0
CC1=CCC1(F)CN  24
CC1=C(CN)CC1F  31
C[C@@]12CC[C@]1(F)CN2  56